Calculated start, saddle point and product (electronic energies, gas phase; ±1.3 kcal/mol)

CC1(CN)CCSC1 → C=CC(C)(CN)CS

21
reactant, positions in Å
C 1.8 0.6 -0.6
C 0.4 0.2 -0.1
C -0.6 1.3 -0.6
N -2.0 0.9 -0.2
C 0.0 -1.2 -0.5
C -0.5 -2.0 0.7
S 0.6 -1.4 2.1
C 0.5 0.3 1.5
H 1.8 0.5 -1.7
H 2.1 1.6 -0.4
H 2.6 -0.0 -0.2
H -0.3 2.2 -0.2
H -0.5 1.3 -1.7
H -2.3 0.1 -0.7
H -2.6 1.7 -0.4
H 0.9 -1.7 -0.9
H -0.7 -1.2 -1.3
H -0.4 -3.0 0.6
H -1.5 -1.7 1.0
H -0.5 0.7 1.8
H 1.3 0.9 1.8

21
transition state, 73.7 kcal/mol above the reactant
C 1.8 0.6 -0.6
C 0.5 0.2 0.0
C -0.6 1.2 -0.5
N -1.9 1.1 0.1
C 0.1 -1.3 -0.5
C -1.2 -1.8 -0.1
S 1.6 -1.0 2.2
C 0.5 0.2 1.5
H 1.8 0.6 -1.6
H 2.1 1.5 -0.2
H 2.6 -0.2 -0.3
H -0.2 2.2 -0.3
H -0.6 1.1 -1.6
H -2.3 0.3 -0.2
H -2.4 1.9 -0.2
H 0.9 -1.9 -0.0
H 0.3 -1.3 -1.6
H -1.7 -2.5 -0.8
H -1.5 -1.8 0.9
H -0.5 0.1 1.9
H 0.8 1.2 1.8

21
product, +17.7 kcal/mol relative to the reactant
C 1.7 0.5 -0.8
C 0.4 0.2 -0.1
C -0.6 1.3 -0.5
N -1.9 1.2 0.0
C -0.2 -1.1 -0.7
C -0.9 -2.0 -0.1
S 1.7 -1.0 2.1
C 0.5 0.2 1.4
H 1.6 0.6 -1.8
H 2.1 1.5 -0.4
H 2.5 -0.3 -0.5
H -0.2 2.3 -0.2
H -0.6 1.4 -1.6
H -2.4 0.4 -0.4
H -2.5 2.0 -0.2
H 1.1 -2.1 1.6
H 0.1 -1.2 -1.8
H -1.3 -2.9 -0.6
H -1.2 -1.9 0.9
H -0.5 0.0 1.8
H 0.8 1.2 1.7

Changing bonds at start, saddle and product (Å; atoms numbered as listed): C5–H16 1.09, 1.11, 2.87; C6–S7 1.81, 3.69, 3.54; S7–H16 2.96, 2.52, 1.34